Isomers, calculated energies in kcal/mol (gas phase, no zero-point energy; best shapes found; ±0.7 kcal/mol)

| isomer | energy |
|---|---|
| CC(=O)C(F)OC(C)C | 0.0 |
| C=C(O)C(F)OC(C)C | 9.7 |
| C/C(O)=C(\F)OC(C)C | 12.3 |

| isomer | energy |
|---|---|
| CS[C@H]1C(=O)CCS[C@H]1O | 0.0 |
| CS/C(=C/O)C(=O)CCS | 4.8 |
| CS/C(C=O)=C(/O)CCS | 5.6 |

| isomer | energy |
|---|---|
| CC(=C=O)C(C)(C)CC(N)=O | 0.0 |
| C[C@H]1C(=O)[C@H](C(=N)O)C1(C)C | 5.9 |
| CC(=C=O)C(C)(C)CC(=N)O | 11.6 |
| CC(=C=O)C(C)(C)/C=C(\N)O | 24.1 |
| CC1(C)[C@H]2C(=O)[C@]1(C)[C@]2(N)O | 46.0 |

| isomer | energy |
|---|---|
| CC(Br)SCC=O | 0.0 |
| C[C@H](Br)O[C@@H]1CS1 | 8.3 |
| CC(Br)O/C=C\S | 10.4 |
| C=C(S)OC(C)Br | 11.2 |
| CC(Br)O/C=C/S | 12.3 |

| isomer | energy |
|---|---|
| NC(CC=O)NC=O | 0.0 |
| NC(CC=O)/N=C/O | 9.6 |
| N[C@H]1C=CO[C@@H](O)N1 | 13.8 |
| C=COC(O)/N=C/N | 20.9 |
| O/C=N/[C@H]1C[C@H](O)N1 | 22.0 |

| isomer | energy |
|---|---|
| CC(C)(S)C(=O)OC=O | 0.0 |
| CO/C(OC=O)=C(/C)S | 28.8 |
| C[SH+]/C(C)=C(\[O-])OC=O | 39.1 |

| isomer | energy |
|---|---|
| O=C(SCCl)C1CCC=N1 | 0.0 |
| [C-]#[N+]CC/C=C(\O)SCCl | 33.5 |
| O=C(SCCl)[C@H]1C[C@H]2N[C@H]21 | 35.5 |
| O/C(=C\CC1C=N1)SCCl | 56.0 |

| isomer | energy |
|---|---|
| CC1(/C=C\N)CS1 | 0.0 |
| C/C(=C\C=N)CS | 0.2 |
| CC(=C=CN)CS | 18.2 |

| isomer | energy |
|---|---|
| CCCC#CC1(O)CC1=N | 0.0 |
| CCCC#CC(C)=C=NO | 14.9 |
| CCCC=C=C1C/C1=N\O | 31.6 |
| CCCC#CC1=C(NO)C1 | 42.5 |
| CCCC#C[C@]12C[C@H]1N2O | 44.4 |

| isomer | energy |
|---|---|
| CCNC(=O)CCC(C)=O | 0.0 |
| CCNC(=O)C/C=C(\C)O | 12.5 |
| CC/N=C1/CCC(C)(O)O1 | 12.6 |
| CC/N=C(\O)CCC(C)=O | 16.8 |
| CCNC1=CCC(C)(O)O1 | 21.8 |